Easiest reactions found, calculated (gas phase, no zero-point energy; reactants and products apart; closed-shell steps only; machine-learned potential, ±0.6 kcal/mol)

reaction, barrier, reaction energy (kcal/mol)
C/N=C1\CCN(C)CO1 >> C/N=C/CCN(C)C=O  76.3  -11.0
CC#CC/N=C(\N)OCF >> C#CC.C=NC(=N)OCF  54.2  29.3
CC#CC/N=C(\N)OCF >> C/C=C1\CN1C(=N)OCF  59.4  13.7
CC#CC/N=C(\N)OCF >> C=C=C(C)N.N#COCF  67.8  31.6
CC#CC/N=C(\N)OCF >> C/C=C\C=N/C(=N)OCF  69.0  -11.3
CC#CC/N=C(\N)OCF >> C=C=C1CN1C(N)OCF  86.9  38.9
C[C@H]1[C@H](N)C[C@@]1(C)S >> CCC(N)CC(C)=S  64.6  -4.4
C[C@H]1[C@H](N)C[C@@]1(C)S >> CC(=S)[C@@H](C)[C@@H](C)N  66.1  -5.7
C[C@H]1[C@H](N)C[C@@]1(C)S >> CCC(C)(S)CC=N  90.2  -4.6
CC1=C(C)CC(ON)SC1 >> C=C(C)C(=C)C.NOC=S  47.4  28.2
C=C(N)[C@H](C)[C@@H](C)SC >> C/C=C(\C)N.C=CSC  61.7  23.0
C=C(N)[C@H](C)[C@@H](C)SC >> CS[C@H](C)[C@@H](C)C(C)=N  65.0  -2.4
C=C(N)[C@H](C)[C@@H](C)SC >> C[C-]1C(C)C(C)(N)[S+]1C  67.5  54.9
C=C(N)[C@H](C)[C@@H](C)SC >> C=CC(C)C(=C)N.CS  70.3  23.3
C=C(N)[C@H](C)[C@@H](C)SC >> CS[C@H](C)[C@H]1C[C@]1(C)N  76.2  9.0
CC(O)(O)CCl.CN/N=C(\F)Cl >> CNN[C@](F)(Cl)O[C@@](C)(O)CCl  51.7  -14.1